Calculated relative energies of isomers, kcal/mol (gas phase, electronic energies; best shapes found)

CCC(C)NNC(=O)Br  0.0
C[C@@H]1NN[C@](O)(Br)[C@@H]1C  8.6 ± 0.6
C=C[C@@H](C)[C@@](O)(Br)NN  19.5 ± 0.6

---

CC(C)(C)C=[OH+]  0.0
C[C+](C)CCO  9.0 ± 0.2
C[C+](C)C(C)O  9.6 ± 0.2
CC1(C)CC1[OH2+]  23.4 ± 0.2

---

CN1C=CCC1CO  0.0
CN1C[C@@H]2C[C@H]1CO2  0.2 ± 0.6
CN(C)C1C=COC1  9.6 ± 0.6
C[NH+]1CC2CC1[CH-]O2  67.4 ± 0.6

---

CS(=O)(=O)C[C@H]1OCCC[C@H]1O  0.0
CS(=O)(=O)C[C@@H](O)[C@H]1CCCO1  3.0 ± 0.8
C=CC[C@@H](O)[C@H](O)CS(C)(=O)=O  10.6 ± 0.8
C=CCC(O)C(O)CS(=C)(=O)O  56.5 ± 0.8
C=CCC(O)C(O)C=S(C)(=O)O  59.6 ± 0.8
C=CCC(O)C1CS(C)(=O)(O)O1  60.1 ± 0.8